Computed activation energies (gas phase, no zero-point energy; relative to separate molecules; closed-shell steps only)

Start: CC(C)(C)C1CCC1
1. CC(C)(C)[C@]12C[C@H]1C2.[H][H]; barrier 111.3 ± 2.0 kcal/mol  (loss of hydrogen)

Start: CC1=COC(C)=C(N)O1
1. C#CC.CC(=O)C(N)=O; barrier 60.7 ± 0.7 kcal/mol  (retro-[4+2] cycloaddition)
2. CC(=C=N)O/C=C(/C)O; barrier 67.5 ± 0.6 kcal/mol
3. C=C1O[C@@H](N)[C@@]2(C)O[C@@H]12; barrier 77.1 ± 0.6 kcal/mol
4. C[C@@H]1OC(=N)[C@]2(C)O[C@H]12; barrier 80.5 ± 0.6 kcal/mol
5. C=C=CO/C(C)=C(/N)O; barrier 82.3 ± 0.6 kcal/mol

Start: COc1ccc([C@@H]2CC[C@@H]2C(F)F)cc1
1. COC1=CC/C(=C\CCC=C(F)F)C=C1; barrier 70.8 ± 1.1 kcal/mol
2. COC1=CC/C(=C/CCC=C(F)F)C=C1; barrier 71.3 ± 1.1 kcal/mol

Start: N=CCC=C=O.NC=C=C(O)Cl
1. N=CC/C=C(O)/C(C=N)=C(\O)Cl; barrier 1.4 ± 0.8 kcal/mol  (addition)

Start: C=C(S)C1(O)OC=C1N
1. C=C(S)/C(O)=C(/N)C=O; barrier 16.2 ± 0.6 kcal/mol  (ring opening)
2. C=C1S[C@@]2(N)CO[C@@]12O; barrier 33.8 ± 0.6 kcal/mol
3. CC(=[SH+])C1(O)OC=C1[NH-]; barrier 49.7 ± 0.7 kcal/mol  ([1,5] hydrogen shift)

Start: CC1=NCC1O.FC#CCCBr
1. C[C@@]1(/C(=C/F)CCBr)N=C[C@@H]1O; barrier 35.9 ± 0.9 kcal/mol  (addition)

Start: CN(C)[C@@H]1CC[C@@H]1O
1. CCC(C=O)N(C)C; barrier 71.2 ± 2.1 kcal/mol

Start: C=C(C)C12OC=C1C(=O)O2
1. C=C(C)C(=O)C(=C=O)C=O; barrier 5.9 ± 0.4 kcal/mol